Computed barriers and reaction energies (gas phase, electronic energies; products apart; ±3 kJ/mol)

CC[N:1]([OH:2])[O:3][C@@H:4]1[C@H](C)[NH:5]1 → CC([CH:4]=[O:3])[NH2:5].CC[N:1]=[O:2] (fragmentation): broken N1–O3, O2–H6, C4–N5; formed N5–H6; barrier 86 kJ/mol; ΔE = -87 kJ/mol

CC[N:1]([OH:2])[O:3][C@H]1N[C@H]1C → CC[N:1]=[O:2].C[C@@H]1N[C@@H]1[OH:3] (fragmentation): broken N1–O3, O2–H4; formed O3–H4; barrier 202 kJ/mol; ΔE = -11 kJ/mol

C[C@@H]1N[C@@H]1O[N:2]([CH2:1]C)[OH:3] → C[C@@H]1N[C@@H]1O/[N:2]=[CH:1]/C.[OH2:3] (loss of water): broken C1–H4, N2–O3; formed O3–H4; barrier 246 kJ/mol; ΔE = -86 kJ/mol

CCN(O)[O:1][C@@H:2]1[C@H](C)[NH:3]1 → CC1[CH:2]=[N:3]1.CCN(O)[OH:1] (fragmentation): broken O1–C2, N3–H4; formed O1–H4; barrier 307 kJ/mol; ΔE = 126 kJ/mol